Computed reactions, easiest found (electronic energies, gas phase; relative to separate molecules; products apart, ions in contact; closed-shell steps only; machine-learned potential, ±3 kJ/mol)

reactant: C/C(N)=C\C#N.N/C(F)=C1/CN1
product: C=C(N)[C@@H](C#N)[C@@](N)(F)[C@@H]1CN1
barrier: 164 kJ/mol
reaction energy: -142 kJ/mol

reactant: C/C(N)=C\C#N.N/C(F)=C1/CN1
product: C[C@@]1(N)C=C=N[C@]2(CN2)[C@]1(N)F
barrier: 198 kJ/mol
reaction energy: 19 kJ/mol

reactant: C=CF.CCC1(O)CO1
product: CC[C@@]1(O[C@@H](C)F)CO1
barrier: 207 kJ/mol
reaction energy: -111 kJ/mol

reactant: C=CF.CCC1(O)CO1
product: CCC1(OCCF)CO1
barrier: 254 kJ/mol
reaction energy: -58 kJ/mol

reactant: CPC(O)C=N.O[C@@]1(Br)[C@H]2CN21
product: CPC(O)C=[NH2+].O=C1C2CN12.[Br-]
barrier: 31 kJ/mol
reaction energy: -43 kJ/mol

reactant: C=C[C@@H]1N=C[C@H](C)O1
product: C=C/C=N/CC(C)=O
barrier: 231 kJ/mol
reaction energy: -8 kJ/mol

reactant: C=C[C@@H]1N=C[C@H](C)O1
product: C=C/C=N\[C@@H]1O[C@H]1C
barrier: 244 kJ/mol
reaction energy: 93 kJ/mol

reactant: C=C[C@@H]1N=C[C@H](C)O1
product: C=CC1=[NH+][CH-]C(C)O1
barrier: 280 kJ/mol
reaction energy: 134 kJ/mol

reactant: C=C[C@@H]1N=C[C@H](C)O1
product: C=C/C=N\C(O)C=C
barrier: 296 kJ/mol
reaction energy: 63 kJ/mol

reactant: C=C[C@@H]1N=C[C@H](C)O1
product: C#C.CC1CN=CO1
barrier: 307 kJ/mol
reaction energy: 136 kJ/mol

reactant: C=C[C@@H]1N=C[C@H](C)O1
product: C[C@@H]1C[C@H]2C=N[C@@H]1O2
barrier: 414 kJ/mol
reaction energy: -36 kJ/mol